Calculated reactions (electronic energies, gas phase; machine-learned potential, ±0.7 kcal/mol)

COC(Br)SN/N=C/O
  COC(Br)SNNC=O   barrier 36.9 kcal/mol  ([1,3] hydrogen shift)
  COC=S.N=NC(O)Br   barrier 38.2 kcal/mol
  COC(=S)Br.N=NCO   barrier 49.2 kcal/mol
  CBr.O=CSN/N=C/O   barrier 59.7 kcal/mol  (loss of bromomethane)